Computed reactions and their energies (gas phase, electronic energies; reactants and products apart; closed-shell steps only)

From O=C1CCC1=C=S
  C=C([O-])C(=C)C#[S+]   ΔE +44 ± 2 kcal/mol  (ring opening)
  C=C.O=C=C=C=S   ΔE +14 ± 1 kcal/mol  (retro-[2+2] cycloaddition)
  O=C=CCC=C=S   ΔE +7 ± 1 kcal/mol
  OC1=CCC1=C=S   ΔE +19 ± 1 kcal/mol  ([1,3] hydrogen shift)

From B[C@]12C[C@@](C)(CO)C[C@H]1N2
  B[C@@]1(N)C=C[C@](C)(CO)C1   ΔE -2 ± 1 kcal/mol
  B[C@]12C=C(CO)C[C@H]1N2.C   ΔE +23 ± 1 kcal/mol  (loss of methane)

From OC1=CCCC1N=S
  [O-]C1=CCCC1N=[SH+]   ΔE +21 ± 2 kcal/mol  ([1,5] hydrogen shift)
  O=C1[C@@H]2CC[C@H]1N2S   ΔE -1 ± 2 kcal/mol
  [O-]C1=CCCC1[NH+]=S   ΔE +8 ± 2 kcal/mol  ([1,4] hydrogen shift)
  O=C1CCCC1N=S   ΔE -11 ± 2 kcal/mol  ([1,3] hydrogen shift)

From BN(N)CC1C=NCN1
  BN(N)CC(C=N)N=C   ΔE +14 ± 1 kcal/mol

From C#COCN=O.N#COC(=N)F
  N=C(F)/C=C(/N=C=O)OCN=O   ΔE -80 ± 1 kcal/mol
  C#CO/C=N/OC(N)(F)OC#N   ΔE -39 ± 1 kcal/mol  (addition)
  C=C(/N=C(\F)OC#N)OCN=O   ΔE -44 ± 1 kcal/mol  (addition)
  N#CO/C(F)=N/C[C]OCN=O   ΔE +10 ± 1 kcal/mol  (addition)

From C/C=N\C(=O)OCC
  C=C/N=C(\O)OCC   ΔE +15 ± 1 kcal/mol  ([1,5] hydrogen shift)
  CC=O.CCN=C=O   ΔE +10 ± 1 kcal/mol  (loss of acetaldehyde)
  C/C=N\C(=O)O.C=C   ΔE +18 ± 1 kcal/mol  (loss of ethylene)
  CCOC1=NCCO1   ΔE +8 ± 1 kcal/mol

From C/C(N)=C\CO.C1=NC2PN2C1
  CC(=N)[C@H](CO)[C@H]1CN(P)C=N1   ΔE -42 ± 1 kcal/mol
  C[C@](N)(CCO)[C@H]1CN2PC2=N1   ΔE -3 ± 1 kcal/mol  (addition)

From CC(C)[C@H](F)[C@H](N)P
  CC(C)/C=C(\N)P.F   ΔE +8 ± 1 kcal/mol  (loss of hydrogen fluoride)
  CC(C)=CC(N)P.F   ΔE +14 ± 1 kcal/mol  (loss of hydrogen fluoride)
  CC(C)[C-](F)C([NH3+])P   ΔE +72 ± 1 kcal/mol  ([1,3] hydrogen shift)

From C=C(N)C(C)C.C=NC1=C(Br)C1
  C=N[C@]1(CC(=N)C(C)C)C[C@@H]1Br   ΔE -50 ± 1 kcal/mol  (addition)

From C=CO/C(=C/Cl)C(=C)OCC
  CCOC(=C=CCl)CCC=O   ΔE -7 ± 1 kcal/mol  ([3,3] sigmatropic shift)
  C=COC1=C(OCC)CC1Cl   ΔE +1 ± 1 kcal/mol  (ring closure (ring of 4))
  C=C.C=CO/C(=C/Cl)C(C)=O   ΔE +9 ± 1 kcal/mol  (loss of ethylene)
  C#C.C=C(OCC)C(=O)CCl   ΔE +18 ± 1 kcal/mol  (loss of acetylene)
  C=C.C=CO/C(=C/Cl)C(=C)O   ΔE +18 ± 1 kcal/mol  (loss of ethylene)
  C=C1O/C(=C/Cl)C1(C)OCC   ΔE 0 ± 1 kcal/mol
  C#C.C=C(OCC)/C(O)=C\Cl   ΔE +28 ± 1 kcal/mol  (loss of acetylene)

From COC1=C(S)COC1N
  COC1=COCC1=S.N   ΔE +11 ± 1 kcal/mol  (loss of ammonia)
  CO/C(C=N)=C(\S)CO   ΔE +8 ± 1 kcal/mol
  C=C(S)C(N)(C=O)OC   ΔE +3 ± 1 kcal/mol

From CC/C(=C(\O)OC)C(O)O
  CC/C(C=O)=C(\O)OC.O   ΔE +2 ± 1 kcal/mol  (loss of water)
  CCC(=C=O)C(O)O.CO   ΔE +14 ± 1 kcal/mol  (loss of methanol)
  C/C=C(\C(=O)OC)C(O)O.[H][H]   ΔE +6 ± 1 kcal/mol  (loss of hydrogen)
  C.C=C(C(=O)OC)C(O)O   ΔE -7 ± 1 kcal/mol  (loss of methane)